[1,5] hydrogen shift: 21 computed examples (gas phase, electronic energies; closed-shell steps only; from a machine-learned potential)

barrier, reaction energy in eV
CCP(N)C(=N)/C=N\O>>CCP(=[NH2+])=C(N)/C=N\[O-]  0.36 ± 0.03  0.25 ± 0.03
C=C=C(C#N)C(C)=C(C)C>>C=C/C(C#N)=C(/C)C(=C)C  1.16 ± 0.03  -0.74 ± 0.03
C=C/C(C#CO)=N\C>>C=CC(=C=C=O)NC  1.30 ± 0.02  -1.28 ± 0.03
C/N=C(\C=S)OCCO>>C=N/C(=C\S)OCCO  1.35 ± 0.03  0.13 ± 0.03
C=C(C(N)=C=N)C(N)O>>C/C(=C(/N)C#N)C(N)O  1.54 ± 0.03  -1.37 ± 0.03
C=C1CCCC(C)/C1=N/C>>C=NC1=C(C)CCCC1C  1.54 ± 0.03  -0.04 ± 0.03
COC/[O+]=C1/C=C(Br)C(=O)O1>>C=[O+]COC1C=C(Br)C(=O)O1  1.60 ± 0.03  0.81 ± 0.03
C=C=C(F)C(C)=C=S>>C#C/C(F)=C(/C)C=S  1.73 ± 0.03  -0.39 ± 0.02
CC1=C(/C(S)=C(\C)N)CSP1>>C=C(N)/C(S)=C1/CSPC1C  1.84 ± 0.03  0.32 ± 0.03
CCC(CC)C(=C=N)N=C=O>>CCC(CC)/C(C#N)=N/C=O  2.08 ± 0.03  -0.38 ± 0.03
CC1=NC(=S)CNC1>>CC1=CNCC(S)=N1  2.10 ± 0.02  -0.07 ± 0.02
C=C=C(C#N)C(C)=C(C)C>>C#C/C(C#N)=C(/C)C(C)C  2.13 ± 0.03  -0.07 ± 0.03
O=C(Cl)C1=NC(=S)COC1>>O=C(Cl)C1=COCC(S)=N1  2.23 ± 0.03  -0.41 ± 0.03
C=C=C(CF)C(C)N>>C#C[C-](CF)C(C)[NH3+]  2.32 ± 0.03  2.15 ± 0.03
OC1=CC(=S)C[SiH2]C1>>OC1=C[SiH2]CC(S)=C1  2.63 ± 0.03  0.21 ± 0.02
CCC1=CC(C)=C2CCC12O>>CC[C@H]1C=C(C)C2=CC[C@@]21O  2.74 ± 0.02  0.33 ± 0.02
CCC#CC(=O)Br>>CC=C=C=C(O)Br  2.92 ± 0.02  1.06 ± 0.02
CN=C=C=C([SiH3])CO>>CNC#C/C([SiH3])=C/O  2.93 ± 0.02  -0.29 ± 0.03
CC(C)/C=C(\F)C#CBr>>CC(C)=CC(F)=C=CBr  3.16 ± 0.03  -0.27 ± 0.03
CC1=C(N)CC(N)=C1>>CC1=CC(N)CC1=N  3.33 ± 0.02  -0.11 ± 0.02
C=C(C)/C(=C/O)C(N)N>>CC(C)=C(C=O)C(N)N  3.53 ± 0.09  -0.17 ± 0.03